Loss of propene, calculated (gas phase, no zero-point energy; products apart; closed-shell steps only)

barrier, reaction energy in kJ/mol
- CCCN(C=C(C)C)CC → C=CC.CC/N=C/C(C)C: 223 ± 3, 56 ± 3
- C=CCC[OH+][BH-](C)C → C=CC.C=[O+][BH-](C)C: 161 ± 2, 98 ± 2
- CCCC/C(C)=C(/C)O → C=C(C)C(C)O.C=CC: 268 ± 2, 113 ± 2
- CC(=N)N(C)C(C)C → C/N=C(\C)N.C=CC: 219 ± 2, 85 ± 2
- CC(C)C(=N)C#CN=O → C=CC.N=C=C=CN=O: 231 ± 3, 107 ± 9
- CC/N=C/N(CC)OC(C)C → C=CC.CC/N=C/N(O)CC: 289 ± 3, 85 ± 3
- CSCOC(C)C → C=CC.CSCO: 307 ± 2, 78 ± 2
- C/C=C/N(C)C=O → C=CC.CN=C=O: 425 ± 2, 63 ± 2
- CCCN(C=C(C)C)CC → C=CC.CCNC=C(C)C: 308 ± 3, 73 ± 3
- CCCC(C)C#CSC → C=CC.CC=C=CSC: 247 ± 3, 98 ± 3